Calculated reactions (electronic energies, gas phase; relative to separate molecules; closed-shell steps only; from a machine-learned potential)

Start: O=C(O)C(S)CO
1. C=O.OC(O)=CS; barrier 48.6 ± 0.5 kcal/mol
2. OC1(O)OCC1S; barrier 55.6 ± 0.5 kcal/mol
3. O.O=C1OCC1S; barrier 62.9 ± 0.5 kcal/mol
4. C=C(S)C(=O)O.O; barrier 63.9 ± 0.5 kcal/mol
5. OCC(S)=C(O)O; barrier 76.8 ± 0.5 kcal/mol
6. O.O=C=C(S)CO; barrier 84.6 ± 0.5 kcal/mol
7. C=O.O=C(O)CS; barrier 97.4 ± 0.5 kcal/mol

Start: CC(F)(ON)ONCN
1. C=NOC(C)(F)ON.N; barrier 55.9 ± 0.6 kcal/mol
2. CC(O)(F)ON.N=CN; barrier 57.9 ± 0.6 kcal/mol

Start: C=CC1=C(Br)N1.S=NOC1CC1
1. BrC12NC1=CCSN2OC1CC1; barrier 5.2 ± 0.9 kcal/mol
2. BrC12NC1=CCN(OC1CC1)S2; barrier 6.0 ± 0.8 kcal/mol
3. C=CC1=[NH+]C1(Br)N([S-])OC1CC1; barrier 10.5 ± 2.2 kcal/mol

Start: C[C@@H]1C[C@@]1(Cl)CO
1. C=C(CO)C(C)Cl; barrier 49.4 ± 0.5 kcal/mol
2. C/C=C\C(Cl)CO; barrier 72.3 ± 0.5 kcal/mol
3. C=C(Cl)CC(C)O; barrier 73.5 ± 0.5 kcal/mol
4. C=CC(C)(Cl)CO; barrier 73.8 ± 0.5 kcal/mol
5. CCCC1(Cl)CO1; barrier 77.1 ± 0.5 kcal/mol
6. C[C@@]1(Cl)C[C@@H]1CO; barrier 79.5 ± 0.5 kcal/mol

Start: FC#CC1=CC1.FC1[BH2-][NH2+]C1
1. FC(=C=C1CC1)[BH-]1[NH2+]CC1F; barrier 34.3 ± 0.8 kcal/mol
2. FC=C=C1CC1[BH-]1[NH2+]CC1F; barrier 36.0 ± 0.8 kcal/mol
3. FC1=C=C2C[C@@H]2[BH2-][NH2+]C[C@H]1F; barrier 54.1 ± 0.8 kcal/mol

Start: C/C(CCCl)=N\N(C)CO
1. C=O.C[N-]/[NH+]=C(\C)CCCl; barrier 42.2 ± 0.7 kcal/mol
2. C/N=N/C(C)CCCl.C=O; barrier 46.9 ± 0.7 kcal/mol
3. C=C/C(C)=N/N(C)CO.Cl; barrier 63.8 ± 0.7 kcal/mol

Start: CP/C(Br)=C/CO
1. Br.CP=C=CCO; barrier 48.5 ± 0.5 kcal/mol
2. CP1[C@H](Br)[C@@H]1CO; barrier 55.0 ± 2.1 kcal/mol
3. C=C(Br)PC.C=O; barrier 90.9 ± 0.5 kcal/mol

Start: CCC(Br)[BH-](P)OC(=[NH2+])CNC
1. CCC(Br)[BH-](P)[OH+]C1(N)CN1C; barrier 69.6 ± 0.8 kcal/mol
2. C=C(N)[OH+][BH-](P)C(Br)CC.C=N; barrier 87.7 ± 0.8 kcal/mol

Start: C=C[C@@H]1[C@H](C)SBN1C
1. C=NBSC(C)/C=C/C; barrier 59.1 ± 0.6 kcal/mol
2. CC1C=CCN(C)BS1; barrier 84.4 ± 2.1 kcal/mol

Start: C=C(NO)SN(C)S
1. C/C(=[NH+]\O)SN(C)[S-]; barrier 21.4 ± 0.6 kcal/mol
2. C=NS.CC(=S)NO; barrier 39.5 ± 0.6 kcal/mol

Start: C=C(C)C#CS
1. C=C(C)C=C=S; barrier 42.8 ± 0.4 kcal/mol
2. C=C=C=C(C)S; barrier 94.3 ± 2.0 kcal/mol

Start: O=C1OC(=S)S1
1. O=C=S.O=C=S; barrier 17.9 ± 0.4 kcal/mol
2. O=C=O.S=C=S; barrier 19.5 ± 0.4 kcal/mol